Easiest reactions found, calculated (electronic energies, gas phase; products apart; closed-shell steps only; from a machine-learned potential)

reaction, barrier, reaction energy (kJ/mol)
CCP[C@H]1C[C@@H]1C -> CC/P=C/C(C)C | 293 ± 2 | -26 ± 2
CCP[C@H]1C[C@@H]1C -> CCC/C=P\CC | 300 ± 9 | -19 ± 2
CCP[C@H]1C[C@@H]1C -> C=CCCPCC | 314 ± 9 | -9 ± 2
CCP[C@H]1C[C@@H]1C -> C=CC(C)PCC | 332 ± 2 | -16 ± 2
CCP[C@H]1C[C@@H]1C -> CC[PH2]1C2CC21C | 349 ± 2 | +252 ± 2
CCP[C@H]1C[C@@H]1C -> C.C=P[C@H]1C[C@@H]1C | 377 ± 9 | +84 ± 2
C=CCC(=C)C(C)(C)CC -> C=C.C=CCC(C)=C(C)C | 240 ± 2 | +100 ± 2
C=CCC(=C)C(C)(C)CC -> C#CC(C)(C)CC.C=CC | 294 ± 2 | +137 ± 2
C=CCC(=C)C(C)(C)CC -> C=C1CCCCC1(C)CC | 442 ± 2 | -91 ± 2
C/C=C(\CC(C)O)NC -> C=C(CC)NC.CC=O | 148 ± 3 | +59 ± 3
C/C=C(\CC(C)O)NC -> CC/C(CC(C)O)=N/C | 267 ± 3 | -3 ± 3
C/C=C(\CC(C)O)NC -> C=CC/C(=C\C)NC.O | 306 ± 3 | +66 ± 3
C/C=C(\CC(C)O)NC -> CC[C@]1(NC)C[C@@]1(C)O | 309 ± 9 | +39 ± 3
C/C=C(\CC(C)O)NC -> C/C=C(\[CH-]C(C)O)[NH2+]C | 311 ± 3 | +225 ± 3
C/C=C(\CC(C)O)NC -> C/C=C(\C)NC.CC=O | 367 ± 3 | +61 ± 3
C/C=C(\CC(C)O)NC -> C.C/C=C(\CC=O)NC | 368 ± 3 | +52 ± 3
C/C=C(\CC(C)O)NC -> CC(C)O.CC=C=NC | 460 ± 3 | +120 ± 3
CSCC(O)[SiH3] -> CSCC[SiH2]O | 252 ± 2 | -191 ± 2
CSCC(O)[SiH3] -> CSCC1O[SiH2]1.[H][H] | 278 ± 2 | +102 ± 2
CSCC(O)[SiH3] -> CS/C=C/[SiH3].O | 280 ± 2 | +31 ± 2
CSCC(O)[SiH3] -> COC([SiH3])CS | 352 ± 2 | +46 ± 2
CSCC(O)[SiH3] -> CSC.O=C[SiH3] | 433 ± 2 | +90 ± 2
CC1(C(F)=C=S)CC1=O -> C=C1OC(=S)C(F)=C1C | 62 ± 3 | -226 ± 3
CC1(C(F)=C=S)CC1=O -> C=C(C)C(F)=C=S.[C-]#[O+] | 123 ± 3 | -95 ± 3
CN1C=C(F)CN1 -> C[N+]1=CC(F)C[N-]1 | 201 ± 2 | -5 ± 2
CN1C=C(F)CN1 -> C=N/C=C(/F)CN | 289 ± 2 | -76 ± 2
CN1C=C(F)CN1 -> C=[N+]1[CH-]C(F)CN1 | 295 ± 2 | +68 ± 2
C[C@H]1O[C@]1(C)[C@@H](F)CN -> CC(=O)[C@H](C)[C@@H](F)CN | 270 ± 9 | -93 ± 3
C[C@H]1C[C@H](N)C(N)=C=N1 -> C=CC.N#C/C(N)=C/N | 80 ± 3 | -91 ± 3
C[C@H]1C[C@H](N)C(N)=C=N1 -> C[C@H]1C[C@H](N)C(=N)C=N1 | 122 ± 3 | -178 ± 3
C[C@H]1C[C@H](N)C(N)=C=N1 -> C[C@H]1[CH-][C@H]([NH3+])C(N)=C=N1 | 264 ± 3 | +220 ± 3
FC[C@@]12C[C@@H](CCN1)C2 -> F[C@]12CC[C@H](CCN1)C2 | 254 ± 3 | -119 ± 3
FC[C@@]12C[C@@H](CCN1)C2 -> C=CCCNC(=C)CF | 263 ± 9 | +35 ± 3
FC[C@@]12C[C@@H](CCN1)C2 -> F[CH-][C@@]12C[C@@H](CC[NH2+]1)C2 | 304 ± 3 | +277 ± 3
FC[C@@]12C[C@@H](CCN1)C2 -> CC1CCN=C(CF)C1 | 375 ± 3 | -72 ± 3
FC[C@@]12C[C@@H](CCN1)C2 -> C=N[C@@]1(CF)C[C@@H](C)C1 | 475 ± 3 | +36 ± 3
CC(C)=C=C/C=C/N -> CC(C)=C1C=CC1N | 131 ± 2 | +4 ± 2
CC(C)=C=C/C=C/N -> CC(C)=C=CCC=N | 281 ± 2 | +11 ± 2
CC(C)=C=C/C=C/N -> CC(C)C1=CC1C=N | 305 ± 2 | +78 ± 2
CC(C)=C=C/C=C/N -> CC#C/C=C\C(C)N | 307 ± 9 | +15 ± 2
CC(C)=C=C/C=C/N -> CC1(C)C=CC=C1N | 457 ± 2 | -120 ± 2
CCCC1=NCN1 -> C=NC(=N)CCC | 114 ± 2 | -37 ± 2
CCCC1=NCN1 -> C=C.C=C1NCN1 | 254 ± 2 | +146 ± 2
CCCC1=NCN1 -> C=N.CCCC#N | 261 ± 2 | -9 ± 2
CCCC1=NCN1 -> CCC=C1NCN1 | 329 ± 2 | +41 ± 2
C/C=N\C=N\C -> C=C/N=C\NC | 124 ± 2 | +1 ± 2